Isomers, calculated energies in kcal/mol (gas phase, no zero-point energy; best shapes found; from a machine-learned potential, ±0.6 kcal/mol)

| isomer | energy |
|---|---|
| COC(=O)OCO | 0 |
| COCOC(=O)O | 3 |
| O=C(O)COCO | 5 |
| OC1(O)COCO1 | 12 |

---

| isomer | energy |
|---|---|
| CC(=O)OC[Si](C)(C)O | 0 |
| C[Si](C)(C)COC(=O)O | 22 |
| C[Si](C)(CO)CC(=O)O | 25 |
| C[Si]1(C)COC(O)(O)C1 | 36 |

---

| isomer | energy |
|---|---|
| CSC(C)/C(N)=N\S | 0 |
| CSC(C)C(=N)NS | 2 |
| CS/C(C)=C(/N)NS | 9 |

---

| isomer | energy |
|---|---|
| C/C(CCN)=N\C(=N)N | 0 |
| C/C(=C/CN)NC(=N)N | 3 |
| C=C(C)/N=C(/N)NCN | 10 |
| C[C@@]1(N=C(N)N)C[C@@H]1N | 11 |
| C/C(CCN)=[NH+]\C(=N)[NH-] | 30 |